Computed reactions and their energies (gas phase, electronic energies; relative to the pair in contact; products in contact; machine-learned potential, ±0.7 kcal/mol)

From N#CC/C=C\C=O.O=[N+]=O
1. N#[O+].O=C/C=C\CC#[N+][O-]; energy change 17.8 kcal/mol